Computed reactant, transition state and product (gas phase, no zero-point energy; ±0.8 kcal/mol)

C=C(C)C(N)=O.C=[N+]([O-])[O-] → C=C(C)C(=N)[O-].C[N+](=O)[O-] (hydrogen transfer between molecules)

19
reactant, positions in Å
C -0.2 -1.1 -0.9
C -0.9 0.0 -1.1
C -1.5 0.4 -2.5
C -1.4 0.9 0.0
N -0.5 1.0 1.0
O -2.4 1.5 -0.0
H 0.1 -1.4 0.0
H 0.0 -1.7 -1.8
H -1.2 -0.3 -3.2
H -1.1 1.4 -2.8
H -2.6 0.5 -2.4
H 0.4 0.5 1.0
H -0.8 1.4 1.9
C 2.5 -0.4 1.5
N 1.6 -0.9 2.2
O 1.1 -2.1 1.9
O 1.1 -0.3 3.3
H 2.9 -1.0 0.7
H 2.9 0.6 1.8

19
transition state, 10.9 kcal/mol above the reactant
C -0.4 -1.2 -0.9
C -0.9 -0.0 -1.2
C -1.3 0.4 -2.6
C -1.3 1.0 -0.1
N -0.6 0.9 1.0
O -2.2 1.8 -0.4
H -0.1 -1.5 0.1
H -0.2 -1.9 -1.7
H -1.0 -0.4 -3.3
H -0.8 1.3 -2.9
H -2.4 0.6 -2.6
H 0.6 0.4 1.2
H -0.9 1.6 1.7
C 1.9 -0.0 1.5
N 1.7 -1.1 2.5
O 1.5 -2.2 2.1
O 1.8 -0.7 3.7
H 2.3 -0.5 0.6
H 2.4 0.8 1.9

19
product, 5.1 kcal/mol relative to the reactant
C -0.7 -1.2 -0.7
C -1.1 0.0 -1.1
C -1.2 0.5 -2.5
C -1.6 1.0 -0.0
N -0.9 0.9 1.1
O -2.4 1.8 -0.4
H -0.6 -1.5 0.3
H -0.4 -1.9 -1.5
H -0.9 -0.3 -3.2
H -0.6 1.4 -2.7
H -2.2 0.8 -2.7
H 0.9 0.2 1.4
H -1.4 1.7 1.7
C 1.9 -0.1 1.3
N 2.2 -1.1 2.3
O 2.0 -2.3 2.0
O 2.5 -0.8 3.4
H 2.1 -0.5 0.3
H 2.6 0.8 1.6

Changing bonds at start, saddle and product (Å; atoms numbered as listed): N5–H12 1.01, 1.33, 1.95; H12–C14 2.33, 1.37, 1.11


C=NCN1COC=NCC1C → C=NCN1CN(C=O)CC1C ([1,3] shift of a group)

24
reactant, positions in Å
C -1.2 -0.4 2.1
N -1.6 0.8 1.8
C -1.4 1.2 0.4
N -0.6 0.5 -0.5
C -1.1 -0.5 -1.3
O -1.1 -1.9 -0.8
C 0.1 -2.4 -0.6
N 1.3 -2.0 -0.2
C 1.6 -0.6 0.1
C 0.9 0.6 -0.6
C 1.4 1.9 -0.0
H -1.4 -0.7 3.2
H -0.7 -1.1 1.5
H -2.4 1.3 -0.0
H -1.0 2.2 0.5
H -0.6 -0.6 -2.3
H -2.2 -0.4 -1.4
H 0.1 -3.5 -0.6
H 1.5 -0.5 1.2
H 2.7 -0.5 -0.1
H 1.1 0.5 -1.7
H 2.5 1.9 -0.2
H 1.2 2.0 1.0
H 0.9 2.7 -0.5

24
transition state, 28.3 kcal/mol above the reactant
C -1.4 0.0 2.0
N -1.6 1.2 1.5
C -1.4 1.4 0.1
N -0.5 0.5 -0.7
C -1.0 -0.4 -1.5
O -0.6 -2.5 0.5
C 0.2 -2.7 -0.4
N 1.2 -1.9 -0.8
C 1.5 -0.7 0.1
C 0.9 0.6 -0.6
C 1.4 1.8 0.2
H -1.5 -0.1 3.1
H -1.0 -0.9 1.5
H -2.4 1.3 -0.4
H -1.0 2.4 -0.0
H -0.4 -1.0 -2.1
H -2.1 -0.5 -1.5
H 0.1 -3.6 -1.0
H 1.1 -0.9 1.1
H 2.5 -0.6 0.2
H 1.3 0.6 -1.6
H 2.5 1.8 0.3
H 1.0 1.8 1.2
H 1.1 2.7 -0.3

24
product, -14.9 kcal/mol relative to the reactant
C -1.8 0.3 1.5
N -2.0 1.3 0.8
C -1.3 1.5 -0.5
N -0.3 0.6 -0.9
C -0.6 -0.8 -1.2
O 0.8 -3.5 0.8
C 0.2 -2.9 -0.0
N 0.3 -1.5 -0.3
C 1.3 -0.7 0.3
C 1.1 0.6 -0.4
C 1.4 1.8 0.5
H -2.3 0.2 2.5
H -1.0 -0.4 1.3
H -2.1 1.5 -1.3
H -0.9 2.5 -0.5
H -0.3 -1.0 -2.3
H -1.6 -1.0 -1.1
H -0.7 -3.3 -0.6
H 1.1 -0.6 1.4
H 2.3 -1.1 0.2
H 1.8 0.6 -1.3
H 2.4 1.8 0.8
H 0.7 1.9 1.3
H 1.3 2.8 -0.1

Bond lengths, start to saddle to product (Å; atoms in order): C5–O6 1.45, 2.90, 3.63; C5–N8 2.99, 2.84, 1.47


C=CC[C+](C)c1ccc(Cl)cc1 → C=C[C@@H]1[C@@H](C)C12C=C[C+](Cl)C=C2

24
reactant, positions in Å
C -0.6 -0.2 2.1
C -0.6 -0.2 0.7
C -1.2 -1.5 0.1
C -0.1 0.8 -0.1
C 0.6 1.9 0.5
C 1.1 2.9 -0.3
C 1.1 2.8 -1.7
Cl 1.7 4.0 -2.7
C 0.5 1.7 -2.3
C -0.1 0.7 -1.6
C 0.0 -2.4 -0.1
C 0.2 -3.5 0.6
H -1.7 -0.1 2.4
H -0.3 -1.2 2.5
H -0.1 0.6 2.6
H -1.7 -1.3 -0.9
H -1.9 -1.9 0.7
H 0.6 2.0 1.5
H 1.6 3.8 0.1
H 0.4 1.7 -3.4
H -0.5 -0.1 -2.0
H 0.7 -2.2 -0.9
H 1.1 -4.2 0.5
H -0.5 -3.8 1.4

24
transition state, 29.9 kcal/mol above the reactant
C 0.3 -0.4 1.9
C -0.0 -0.5 0.4
C 0.2 -1.7 -0.3
C -0.0 0.8 -0.3
C 0.0 2.0 0.4
C 0.0 3.2 -0.3
C -0.0 3.2 -1.7
Cl -0.0 4.7 -2.5
C -0.1 2.0 -2.4
C -0.1 0.8 -1.7
C 0.3 -3.1 0.2
C -0.2 -3.6 1.4
H -0.4 0.0 2.5
H 0.6 -1.4 2.3
H 1.2 0.2 2.0
H 0.1 -1.7 -1.4
H -1.1 -0.9 0.3
H 0.1 2.0 1.4
H 0.1 4.1 0.2
H -0.1 2.1 -3.5
H -0.2 -0.1 -2.3
H 0.7 -3.8 -0.5
H -0.1 -4.6 1.6
H -0.8 -3.0 2.1

24
product, 8.7 kcal/mol relative to the reactant
C 0.1 -0.1 2.6
C -0.2 -0.6 1.2
C 0.8 -1.1 0.3
C -0.0 0.4 -0.0
C 0.7 1.6 0.2
C 0.6 2.7 -0.7
C -0.4 2.6 -1.7
Cl -0.6 3.9 -2.7
C -1.2 1.4 -1.9
C -1.0 0.3 -1.1
C 0.7 -2.1 -0.7
C -0.1 -3.2 -0.5
H -0.7 0.6 2.9
H 0.0 -1.0 3.3
H 1.1 0.3 2.7
H 1.8 -0.7 0.6
H -1.1 -1.1 1.1
H 1.5 1.6 1.0
H 1.1 3.6 -0.5
H -1.9 1.4 -2.7
H -1.5 -0.6 -1.2
H 1.4 -2.1 -1.5
H -0.1 -4.0 -1.2
H -0.7 -3.3 0.3

Bond lengths, start to saddle to product (Å; atoms in order): C3–H17 1.09, 1.68, 2.13; C2–H17 2.12, 1.17, 1.08; C3–C4 2.53, 2.53, 1.73